Computed reactions, easiest found (electronic energies, gas phase; relative to separate molecules; products apart, ions in contact; closed-shell steps only; from a machine-learned potential)

reaction, barrier, reaction energy (kJ/mol)
N#CCCOCCF>>C=CC#N.OCCF  265 ± 2  +62 ± 2
N#CCCOCCF>>C=COCCC#N.F  276 ± 2  +32 ± 2
N#CCCOCCF>>C=CF.N#CCCO  318 ± 2  +60 ± 2
N#CCCOCCF>>F.N#CC1CCOC1  347 ± 2  -21 ± 2
N#CCCOCCF>>N=C=CCOCCF  392 ± 2  +110 ± 2
N#CCCOCCF>>C=COCCF.[C-]#[NH+]  399 ± 9  +173 ± 2
C#[N+][O-].COCNC(C)=O>>C=NC(C)=O.CO/C=N\O  125 ± 3  +3 ± 3
C#[N+][O-].COCNC(C)=O>>COCO/N=C\OC(C)=N  267 ± 3  -49 ± 3
C#CCOC.c1c[nH]cn1>>COCC1=C[C@@H]2N=C[C@H]1N2  121 ± 3  -33 ± 3
C#CCOC.c1c[nH]cn1>>COC=C=CC1NC=CN1  186 ± 3  +30 ± 3
C#CCOC.c1c[nH]cn1>>COC=C=CN1C=CNC1  193 ± 3  +37 ± 3
C#CCOC.c1c[nH]cn1>>COC/C=C/n1ccnc1  237 ± 3  -150 ± 3
C#N.COCB(O)O>>COCB(O)/N=C\O  201 ± 2  +16 ± 2
C#N.COCB(O)O>>COCB(O)OC=N  268 ± 2  -20 ± 2
C#N.COCB(O)O>>C=NOB(O)COC  392 ± 2  +140 ± 2
C#N.COCB(O)O>>N=CCOCB(O)O  430 ± 3  -26 ± 2
NC(O)SNO.NOC1NC1=O>>NO[C@@H]1N[C@@]1(O)N(O)S[C@@H](N)O  144 ± 4  -77 ± 4
S=C1SCOC12CN2>>C=[NH+]C1=C([S-])SCO1  162 ± 9  +19 ± 2
S=C1SCOC12CN2>>S[C@@]12SCO[C@@]13CN23  240 ± 2  +136 ± 2
S=C1SCOC12CN2>>S=COC1(C=S)CN1  320 ± 3  +63 ± 2
C=COC.COCc1ccco1>>COC[C@@]12C=C[C@@H](O1)[C@H](OC)C2  131 ± 2  -44 ± 2
C=COC.COCc1ccco1>>CO/C=C1/OC=C[C@@H]1[C@@H](C)OC  181 ± 2  -28 ± 2
C=COC.COCc1ccco1>>CO/C=C1\OC=CC1CCOC  218 ± 2  -5 ± 2
C=COC.COCc1ccco1>>CO/C=C/C1(COC)C=CCO1  232 ± 2  -14 ± 2
C=COC.COCc1ccco1>>C=C(OC)C1(COC)C=CCO1  233 ± 2  -15 ± 2
C=COC.COCc1ccco1>>COCCc1ccoc1COC  424 ± 3  -90 ± 2
C=C=CC1=CC[C@@H](O)[C@@H]1C>>CC1=C[C@]12C=C[C@@H](O)[C@@H]2C  280 ± 2  +79 ± 2
C=C=CC1=CC[C@@H](O)[C@@H]1C>>C=C/C=C1\C=C[C@@H](O)[C@@H]1C  332 ± 2  -62 ± 2
C=C=CC1=CC[C@@H](O)[C@@H]1C>>C.C=C=CC1=CC(O)C=C1  355 ± 2  +90 ± 2
C=C=CC1=CC[C@@H](O)[C@@H]1C>>C=C=C/C(=C/C)C(C)C=O  366 ± 2  +35 ± 2
C=C=CC1=CC[C@@H](O)[C@@H]1C>>C=C=C/C(=C/CC=O)CC  368 ± 2  +49 ± 2
BrCOCC1CO1>>C1OC[O+]2CC12.[Br-]  182 ± 2  +152 ± 2
BrCOCC1CO1>>O=CCCOCBr  259 ± 9  -96 ± 2
BrCOCC1CO1>>CC(=O)COCBr  261 ± 9  -114 ± 2
BrCOCC1CO1>>Br.C1OC[C@H]2O[C@@H]12  287 ± 2  +12 ± 2
BrCOCC1CO1>>BrCC1CO1.C=O  295 ± 2  +50 ± 2
BrCOCC1CO1>>OC[C@@H]1CO[C@@H]1Br  343 ± 3  -51 ± 2
CC1=C(N)OP2CC12Br>>C=C1C(C)=C(N)OP1Br  133 ± 3  -110 ± 3
CC1=C(N)OP2CC12Br>>C=P/C(Br)=C(/C)C(N)=O  148 ± 3  +35 ± 3
CC1=C(N)OP2CC12Br>>C/C(C(N)=O)=C1\CP1Br  156 ± 3  -38 ± 3
CC1=C(N)OP2CC12Br>>CC1=C(Br)C=POC1N  200 ± 3  -13 ± 3
CC1=C(N)OP2CC12Br>>CC(=C=N)C1(Br)CP1O  244 ± 3  +87 ± 3
C=C/C=C/OC.COCCC(=O)O>>COCC[C@@]1(O)CC=C[C@H](OC)O1  141 ± 2  -50 ± 2
C=C/C=C/OC.COCCC(=O)O>>C/C=C\[C@@H](OC)[C@@H](COC)C(=O)O  196 ± 2  -76 ± 2
C=C/C=C/OC.COCCC(=O)O>>COC=C=CCC(O)(O)CCOC  245 ± 2  +78 ± 2
C=C([C@@H]1CC(O)=C1O)[C@H](F)S>>C=C(O)/C(O)=C\C(=C)C(F)S  147 ± 3  -34 ± 3
C=C([C@@H]1CC(O)=C1O)[C@H](F)S>>C=C(C=S)C1CC(O)=C1O.F  176 ± 3  +33 ± 3
C=C([C@@H]1CC(O)=C1O)[C@H](F)S>>C[C@]1([C@@H]2CC(O)=C2O)S[C@H]1F  197 ± 3  -28 ± 3
C=C([C@@H]1CC(O)=C1O)[C@H](F)S>>C=C(CCC(O)=C=O)C(F)S  331 ± 3  +2 ± 3